Calculated barriers for different R in [R]CC(=O)OC(C)=O with water (addition) (electronic energies, gas phase; relative to separate molecules; lowest routes found; ±0.02 eV)

R = silyl: CC(=O)OC(=O)C[SiH3].O → CC(=O)OC(O)(O)C[SiH3]

barrier, reaction energy (eV)
- hydroxymethyl  1.46  -0.43
- fluoro  1.47  -0.53
- oxiranyl  1.48  -0.50
- carboxymethyl  1.56  -0.39
- cyanomethyl  1.58  -0.50
- silyl  1.78  -0.45